Loss of ammonia: 6 computed examples (gas phase, no zero-point energy; products apart; closed-shell steps only; machine-learned potential, ±0.5 kcal/mol)

(barrier, reaction energy; kcal/mol)
CCSC(N)(O)Cl → CCSC(=O)Cl.N: 38.7, -1.6
CC/C(C)=C(/C)C(N)Cl → C/C=C(C)/C(C)=C/Cl.N: 65.7, 17.0
C[SiH2]/C=N/CC(C)N → C=CC/N=C/[SiH2]C.N: 70.4, 19.2
CCN(C)CNN → CCN(C)C=N.N: 75.1, -25.1
NOC(N)Cl → N.NC(=O)Cl: 76.9, -48.9
CCSC(C)(N)F → C=C(F)SCC.N: 77.8, 24.6